Computed reactions, easiest found (gas phase, electronic energies; products apart)

reactant: C=C/C=C(/CC#N)C(=O)O
product: N#CCC1=C(O)OCC=C1
barrier: 135 ± 3 kJ/mol
reaction energy: 57 ± 3 kJ/mol

reactant: C=C/C=C(/CC#N)C(=O)O
product: N#CCC(=C=O)/C=C\CO
barrier: 213 ± 3 kJ/mol
reaction energy: 133 ± 3 kJ/mol

reactant: C=C/C=C(/CC#N)C(=O)O
product: C=C/C=C1/CC(=N)OC1=O
barrier: 288 ± 3 kJ/mol
reaction energy: 3 ± 3 kJ/mol

reactant: C=C/C=C(/CC#N)C(=O)O
product: N#CCC1=CCCOC1=O
barrier: 299 ± 3 kJ/mol
reaction energy: -28 ± 3 kJ/mol

reactant: C=C/C=C(/CC#N)C(=O)O
product: C/C=C\C(=C/C#N)C(=O)O
barrier: 301 ± 3 kJ/mol
reaction energy: 2 ± 3 kJ/mol

reactant: C=C/C=C(/CC#N)C(=O)O
product: C=C(/C=C\CC#N)C(=O)O
barrier: 319 ± 9 kJ/mol
reaction energy: 14 ± 3 kJ/mol

reactant: C=C/C=C\C(=O)C1CO1
product: C1=CCOC(C2CO2)=C1
barrier: 98 ± 2 kJ/mol
reaction energy: -1 ± 2 kJ/mol

reactant: C=C/C=C\C(=O)C1CO1
product: C=C=C/C=C(\O)C1CO1
barrier: 173 ± 2 kJ/mol
reaction energy: 77 ± 2 kJ/mol

reactant: C=C/C=C\C(=O)C1CO1
product: O=C([C@@H]1C=CC1)[C@H]1CO1
barrier: 193 ± 2 kJ/mol
reaction energy: 52 ± 2 kJ/mol

reactant: C=C/C=C\C(=O)C1CO1
product: C1=C([C@@H]2CO2)O[C@@H]2C[C@H]12
barrier: 236 ± 8 kJ/mol
reaction energy: 53 ± 2 kJ/mol

reactant: C=C/C=C\C(=O)C1CO1
product: C=C/C=C\C(O)=C1\CO1
barrier: 291 ± 2 kJ/mol
reaction energy: 91 ± 2 kJ/mol

reactant: C=C/C=C\C(=O)C1CO1
product: O/C(=C\C1C=C1)C1CO1
barrier: 300 ± 2 kJ/mol
reaction energy: 178 ± 2 kJ/mol

reactant: C=C/C=C(\C=O)C(F)F
product: FC(F)C1=COCC=C1
barrier: 92 ± 3 kJ/mol
reaction energy: -14 ± 3 kJ/mol

reactant: C=C/C=C(\C=O)C(F)F
product: C/C=C\C(=C=O)C(F)F
barrier: 139 ± 3 kJ/mol
reaction energy: 6 ± 3 kJ/mol

reactant: C=C/C=C(\C=O)C(F)F
product: O=CC1(C(F)F)C=CC1
barrier: 193 ± 3 kJ/mol
reaction energy: 46 ± 3 kJ/mol

reactant: C=C/C=C(\C=O)C(F)F
product: FC(F)[C@@]12C=CC[C@@H]1O2
barrier: 223 ± 9 kJ/mol
reaction energy: 27 ± 3 kJ/mol

reactant: C=C/C=C(\C=O)C(F)F
product: O=C1CC=CC1C(F)F
barrier: 231 ± 9 kJ/mol
reaction energy: -84 ± 3 kJ/mol

reactant: C=C/C=C(/CC)C(=O)CC
product: CCC1=C(CC)OCC=C1
barrier: 109 ± 2 kJ/mol
reaction energy: -1 ± 2 kJ/mol

reactant: C=C/C=C(/CC)C(=O)CC
product: CC[C@@]12CC=C[C@]1(CC)O2
barrier: 235 ± 9 kJ/mol
reaction energy: 26 ± 2 kJ/mol

reactant: C=C/C=C(/CC)C(=O)CC
product: C/C=C1\OC(C)C=C1CC
barrier: 264 ± 2 kJ/mol
reaction energy: -26 ± 2 kJ/mol

reactant: C=C/C=C(/CC)C(=O)CC
product: C=C[C@@H]1[C@H](C)C(=O)[C@@H]1CC
barrier: 299 ± 2 kJ/mol
reaction energy: 24 ± 2 kJ/mol

reactant: C=C/C=C(/CC)C(=O)CC
product: C=C=CC(=C=O)CC.CC
barrier: 379 ± 2 kJ/mol
reaction energy: 172 ± 2 kJ/mol

reactant: C=C/C=C(/CC)C(=O)CC
product: C=C[C@@H]1CCC(=O)[C@@H]1CC
barrier: 414 ± 2 kJ/mol
reaction energy: -47 ± 2 kJ/mol

reactant: C=C/C=C(/F)C=O
product: FC1=COCC=C1
barrier: 104 ± 2 kJ/mol
reaction energy: 8 ± 2 kJ/mol

reactant: C=C/C=C(/F)C=O
product: C/C=C\C(F)=C=O
barrier: 161 ± 2 kJ/mol
reaction energy: 59 ± 2 kJ/mol

reactant: C=C/C=C(/F)C=O
product: O=C1CC=CC1F
barrier: 206 ± 2 kJ/mol
reaction energy: -65 ± 2 kJ/mol

reactant: C=C/C=C(/S)C=O
product: SC1=COCC=C1
barrier: 110 ± 2 kJ/mol
reaction energy: 7 ± 2 kJ/mol

reactant: C=C/C=C(/S)C=O
product: O=CC1(S)C=CC1
barrier: 136 ± 2 kJ/mol
reaction energy: 61 ± 2 kJ/mol

reactant: C=C/C=C(/S)C=O
product: OC1CC=CC1=S
barrier: 140 ± 2 kJ/mol
reaction energy: -50 ± 2 kJ/mol

reactant: C=C/C=C(/S)C=O
product: C/C=C\C(S)=C=O
barrier: 147 ± 2 kJ/mol
reaction energy: 18 ± 2 kJ/mol

reactant: C=C/C=C(/S)C=O
product: C=C=C/C(S)=C\O
barrier: 186 ± 2 kJ/mol
reaction energy: 92 ± 2 kJ/mol

reactant: C=C/C=C(/S)C=O
product: C/C=C\C(=S)C=O
barrier: 251 ± 2 kJ/mol
reaction energy: 7 ± 2 kJ/mol

reactant: C=C/C=C(/S)C=O
product: C/C=C/C(=S)C=O
barrier: 261 ± 2 kJ/mol
reaction energy: -4 ± 2 kJ/mol

reactant: C=C/C=C(/Cl)C=O
product: ClC1=COCC=C1
barrier: 97 ± 2 kJ/mol
reaction energy: -1 ± 2 kJ/mol

reactant: C=C/C=C(/Cl)C=O
product: C/C=C\C(Cl)=C=O
barrier: 148 ± 2 kJ/mol
reaction energy: 32 ± 2 kJ/mol

reactant: C=C/C=C(/Cl)C=O
product: O=CC1(Cl)C=CC1
barrier: 149 ± 2 kJ/mol
reaction energy: 47 ± 2 kJ/mol

reactant: C=C/C=C(/Cl)C=O
product: C=C=C/C(Cl)=C\O
barrier: 179 ± 2 kJ/mol
reaction energy: 85 ± 2 kJ/mol

reactant: C=C/C=C(/Cl)C=O
product: O=C1CC=CC1Cl
barrier: 201 ± 2 kJ/mol
reaction energy: -73 ± 2 kJ/mol

reactant: C=C/C=C(\C(=O)C(C)=O)c1ccncc1
product: CC(=O)C1=C(c2ccncc2)C=CCO1
barrier: 98 ± 4 kJ/mol
reaction energy: -13 ± 4 kJ/mol

reactant: C=C/C=C(\C(=O)C(C)=O)c1ccncc1
product: CC(=O)C/C=C\C(=C=O)c1ccncc1
barrier: 170 ± 4 kJ/mol
reaction energy: -1 ± 4 kJ/mol

reactant: C=C/C=C(/CC#N)C(=O)C1CC1
product: N#CCC1=C(C2CC2)OCC=C1
barrier: 105 ± 4 kJ/mol
reaction energy: 3 ± 4 kJ/mol

reactant: C=C/C=C(\C=O)C(=O)OC(F)(F)F
product: O=C(OC(F)(F)F)C1=COCC=C1
barrier: 77 ± 4 kJ/mol
reaction energy: -25 ± 4 kJ/mol

reactant: C=C/C=C(\C=O)C(=O)OC(F)(F)F
product: C/C=C\C(=C=O)C(=O)OC(F)(F)F
barrier: 135 ± 4 kJ/mol
reaction energy: -12 ± 4 kJ/mol

reactant: C=C/C=C(\C=O)C(=O)OC(F)(F)F
product: O=C(OC(F)(F)F)[C@@]12C=CC[C@@H]1O2
barrier: 217 ± 9 kJ/mol
reaction energy: 39 ± 4 kJ/mol

reactant: C=C/C=C(\C=O)C(=O)OC(F)(F)F
product: C=C=CC1(C(=O)OC(F)(F)F)CO1
barrier: 374 ± 9 kJ/mol
reaction energy: 170 ± 4 kJ/mol

reactant: C=C/C=C(\CN)C(=O)CO
product: [O-]/C(CO)=C1/C=CC[NH2+]C1
barrier: 134 ± 3 kJ/mol
reaction energy: 76 ± 3 kJ/mol

reactant: C=C/C=C(\CN)C(=O)CO
product: C/C=C\C(=C\N)C(=O)CO
barrier: 162 ± 3 kJ/mol
reaction energy: -52 ± 3 kJ/mol

reactant: C=C/C=C(\CN)C(=O)CO
product: C=CCC(=C=O)CN.C=O
barrier: 276 ± 3 kJ/mol
reaction energy: 141 ± 3 kJ/mol

reactant: C=C/C=C(\C=O)c1cccs1
product: C1=CC(c2cccs2)=COC1
barrier: 99 ± 3 kJ/mol
reaction energy: -5 ± 3 kJ/mol